Computed activation energies (electronic energies, gas phase; closed-shell steps only)

From C=C(C)/C(F)=N\C(Cl)=C=O
- CC1=C(F)N=C(Cl)[C]OC1: barrier 133 ± 3 kJ/mol  (ring closure (ring of 7))
- C=C=C(F)/N=C(/Cl)C(C)=O: barrier 274 ± 3 kJ/mol  ([1,5] shift of a group)
- C=C1CC(=O)C(Cl)=NC1F: barrier 346 ± 3 kJ/mol

From CC(Cl)N(C)/C=C\O
- C/N=C/CO.C=CCl: barrier 256 ± 2 kJ/mol
- CC(Cl)N(C)[C]CO: barrier 260 ± 2 kJ/mol  ([1,2] hydrogen shift)
- C.CC(Cl)/N=C/C=O: barrier 287 ± 9 kJ/mol  (loss of methane)